Calculated reactions (electronic energies, gas phase; machine-learned potential)

O=C1CS[C@@H:1]2C[C@@H:2]12 → [O-]C1=[CH:2]C[CH:1]=[S+]C1 (ring opening): broken C1-C2; Ea = 75 ± 9 kJ/mol   ΔE -14 ± 9 kJ/mol

C1S[C@@H]2C[C@H:2]2C1=[O:1] → C1SC2C[C:2]2=C1[OH:1] (rearrangement): broken C2-H3; formed O1-H3; Ea = 256 ± 2 kJ/mol   ΔE -31 ± 2 kJ/mol

C1[C@H]2S[CH2:2]C(=[O:1])[C@H]12 → C1[C@H]2S[CH:2]=C([OH:1])[C@H]12 ([1,3] hydrogen shift): broken C2-H3; formed O1-H3; Ea = 296 ± 2 kJ/mol   ΔE +74 ± 2 kJ/mol

---

OC1=C[CH2:1][S:2]N=N1 → O/C(C=[CH2:1])=N/N=[S:2] (ring opening): broken C1-S2; Ea = 131 ± 2 kJ/mol   ΔE +62 ± 9 kJ/mol

C1=C([OH:1])[N:2]=NSC1 → C1=C([O-:1])[NH+:2]=NSC1 ([1,3] hydrogen shift): broken O1-H3; formed N2-H3; Ea = 157 ± 2 kJ/mol   ΔE +71 ± 2 kJ/mol

OC1=C[CH2:1]S[N:2]=N1 → OC1=N[NH:2]S[CH:1]=C1 ([1,5] hydrogen shift): broken C1-H3; formed N2-H3; Ea = 192 ± 2 kJ/mol   ΔE -20 ± 2 kJ/mol